Calculated reactions, lowest barriers found (electronic energies, gas phase; relative to separate molecules; products apart, ions in contact; closed-shell steps only)

{
 "reactant": "C1N[C@@H]2C[C@H]1N2.CCOBC=O",
 "reactions_kcal_mol": [
  {
   "product": "CCO[BH-](C=O)CC1NCC=[NH+]1",
   "barrier": 41,
   "reaction_energy": -16,
   "error": 1
  }
 ]
}

* * *

{
 "reactant": "C/C=C/O[SiH2]CF",
 "reactions_kcal_mol": [
  {
   "product": "C/C=C/OC[SiH2]F",
   "barrier": 49,
   "reaction_energy": -16,
   "error": 1
  },
  {
   "product": "C/C=C/O[SiH](C)F",
   "barrier": 51,
   "reaction_energy": -68,
   "error": 1
  },
  {
   "product": "CC/C=[O+]/[SiH-]CF",
   "barrier": 65,
   "reaction_energy": 44,
   "error": 2,
   "type": "[1,4] hydrogen shift"
  },
  {
   "product": "C=[SiH]O/C=C/C.F",
   "barrier": 77,
   "reaction_energy": 25,
   "error": 1,
   "type": "loss of hydrogen fluoride"
  },
  {
   "product": "C#CC.O[SiH2]CF",
   "barrier": 82,
   "reaction_energy": 26,
   "error": 1
  }
 ]
}

* * *

{
 "reactant": "CN[C@@H](S)OC1=C[C@H]1[C@H](C)O",
 "reactions_kcal_mol": [
  {
   "product": "CNC=S.C[C@H](O)[C@@H]1CC1=O",
   "barrier": 21,
   "reaction_energy": -22,
   "error": 1
  },
  {
   "product": "CNC=S.C[C@H](O)[C@@H]1C=C1O",
   "barrier": 31,
   "reaction_energy": -1,
   "error": 1
  },
  {
   "product": "C[NH2+][C@@H]([S-])OC1=C[C@H]1[C@H](C)O",
   "barrier": 35,
   "reaction_energy": 13,
   "error": 1,
   "type": "[1,3] hydrogen shift"
  },
  {
   "product": "C/N=C/S.C[C@H](O)[C@@H]1C=C1O",
   "barrier": 39,
   "reaction_energy": 10,
   "error": 1
  },
  {
   "product": "C=C[C@@H]1C=C1O[C@H](S)NC.O",
   "barrier": 70,
   "reaction_energy": 15,
   "error": 1,
   "type": "loss of water"
  }
 ]
}

* * *

{
 "reactant": "C=CC(N)SC(F)=S",
 "reactions_kcal_mol": [
  {
   "product": "N/C=C/CSC(F)=S",
   "barrier": 15,
   "reaction_energy": -6,
   "error": 1,
   "type": "[3,3] sigmatropic shift"
  },
  {
   "product": "C=CC=N.FC(=S)S",
   "barrier": 16,
   "reaction_energy": 18,
   "error": 1
  },
  {
   "product": "C=CC=[NH2+].FC(=S)[S-]",
   "barrier": 27,
   "reaction_energy": 19,
   "error": 1,
   "type": "dissociation"
  },
  {
   "product": "C=C=CN.FC(=S)S",
   "barrier": 40,
   "reaction_energy": 36,
   "error": 1
  },
  {
   "product": "N/C=C/CC1(F)SS1",
   "barrier": 42,
   "reaction_energy": -1,
   "error": 2
  }
 ]
}

* * *

{
 "reactant": "O=C1[C@@H](S)[C@@H]1CO",
 "reactions_kcal_mol": [
  {
   "product": "OC/C=C(/O)C=S",
   "barrier": 14,
   "reaction_energy": -21,
   "error": 1
  },
  {
   "product": "O=C(S)/C=C/CO",
   "barrier": 39,
   "reaction_energy": -32,
   "error": 1
  },
  {
   "product": "C=O.OC1=CC1S",
   "barrier": 51,
   "reaction_energy": 39,
   "error": 1,
   "type": "loss of formaldehyde"
  },
  {
   "product": "O=C/C(S)=C\\CO",
   "barrier": 64,
   "reaction_energy": -22,
   "error": 1
  }
 ]
}

* * *

{
 "reactant": "CN[C@@H]1NCO[C@](C)(Br)N1O",
 "reactions_kcal_mol": [
  {
   "product": "C/N=C/N(O)C(C)(Br)OCN",
   "barrier": 72,
   "reaction_energy": 5,
   "error": 1
  }
 ]
}

* * *

{
 "reactant": "BC(=C=S)NC.C=C(C)N(C)P",
 "reactions_kcal_mol": [
  {
   "product": "B/C(NC)=C1/CC(C)(N(C)P)S1",
   "barrier": 6,
   "reaction_energy": -25,
   "error": 1,
   "type": "[2+2] cycloaddition"
  }
 ]
}

* * *

{
 "reactant": "C=C1C(=O)N(O)C(C)CN1C",
 "reactions_kcal_mol": [
  {
   "product": "C=C1C(=O)N(O)[C-](C)C[NH+]1C",
   "barrier": 74,
   "reaction_energy": 70,
   "error": 1,
   "type": "hydrogen shift"
  },
  {
   "product": "C=C1C(=O)N=C(C)CN1C.O",
   "barrier": 76,
   "reaction_energy": -15,
   "error": 1,
   "type": "loss of water"
  },
  {
   "product": "C=C1C(=O)ONC(C)CN1C",
   "barrier": 79,
   "reaction_energy": 15,
   "error": 1
  },
  {
   "product": "C=C(C(=O)NO)N(C)/C=C\\C",
   "barrier": 82,
   "reaction_energy": 21,
   "error": 1
  },
  {
   "product": "C=CCN(C)C(=C)C(=O)NO",
   "barrier": 88,
   "reaction_energy": 24,
   "error": 1
  },
  {
   "product": "C=C([C]O)N(C)CC(C)N=O",
   "barrier": 98,
   "reaction_energy": 94,
   "error": 1
  }
 ]
}

* * *

{
 "reactant": "C[C@@H]1C(=S)NC[C@H]1O",
 "reactions_kcal_mol": [
  {
   "product": "C[C@@H]1C(S)=NC[C@H]1O",
   "barrier": 41,
   "reaction_energy": 11,
   "error": 1,
   "type": "[1,3] hydrogen shift"
  },
  {
   "product": "C/C=C(/S)NCC=O",
   "barrier": 59,
   "reaction_energy": 29,
   "error": 1
  },
  {
   "product": "C[C@@H]1C(=S)O[C@@H]1CN",
   "barrier": 63,
   "reaction_energy": 25,
   "error": 1
  },
  {
   "product": "CC1=C(S)NCC1O",
   "barrier": 65,
   "reaction_energy": 17,
   "error": 1,
   "type": "[1,3] hydrogen shift"
  },
  {
   "product": "CC1=CCNC1=S.O",
   "barrier": 65,
   "reaction_energy": 6,
   "error": 1,
   "type": "loss of water"
  },
  {
   "product": "CNC(=S)C(C)C=O",
   "barrier": 90,
   "reaction_energy": 8,
   "error": 1
  }
 ]
}

* * *

{
 "reactant": "N[C@@H]1CC[C@@](F)(Cl)S1",
 "reactions_kcal_mol": [
  {
   "product": "N=CCCC(F)(S)Cl",
   "barrier": 41,
   "reaction_energy": 16,
   "error": 1
  },
  {
   "product": "Cl.NC1CC=C(F)S1",
   "barrier": 49,
   "reaction_energy": 23,
   "error": 1,
   "type": "loss of hydrogen chloride"
  },
  {
   "product": "N/C=C/CC(F)(S)Cl",
   "barrier": 53,
   "reaction_energy": 17,
   "error": 1
  },
  {
   "product": "F.NC1CC=C(Cl)S1",
   "barrier": 61,
   "reaction_energy": 13,
   "error": 1,
   "type": "loss of hydrogen fluoride"
  },
  {
   "product": "FC1(Cl)CC=CS1.N",
   "barrier": 71,
   "reaction_energy": 18,
   "error": 1,
   "type": "loss of ammonia"
  },
  {
   "product": "NC(S)C/C=C(\\F)Cl",
   "barrier": 84,
   "reaction_energy": 22,
   "error": 2
  }
 ]
}

* * *

{
 "reactant": "CC1(F)CCCO1",
 "reactions_kcal_mol": [
  {
   "product": "C=C1CCCO1.F",
   "barrier": 49,
   "reaction_energy": 22,
   "error": 1,
   "type": "loss of hydrogen fluoride"
  },
  {
   "product": "CC1=CCCO1.F",
   "barrier": 49,
   "reaction_energy": 21,
   "error": 1,
   "type": "loss of hydrogen fluoride"
  },
  {
   "product": "C=C(F)CCCO",
   "barrier": 75,
   "reaction_energy": 22,
   "error": 1
  },
  {
   "product": "C[C@@]12C[C@@H]1CO2.F",
   "barrier": 76,
   "reaction_energy": 55,
   "error": 1,
   "type": "loss of hydrogen fluoride"
  },
  {
   "product": "CC(=O)CCCF",
   "barrier": 79,
   "reaction_energy": 6,
   "error": 1
  },
  {
   "product": "C=CCC(C)(O)F",
   "barrier": 86,
   "reaction_energy": 9,
   "error": 1
  },
  {
   "product": "C/C(F)=C/CCO",
   "barrier": 90,
   "reaction_energy": 20,
   "error": 1
  }
 ]
}

* * *

{
 "reactant": "C[C@H]1[C@H](Cl)C[C@@H]1S",
 "reactions_kcal_mol": [
  {
   "product": "CCC(Cl)CC=S",
   "barrier": 68,
   "reaction_energy": -2,
   "error": 1
  },
  {
   "product": "C[C@H](C=S)[C@@H](C)Cl",
   "barrier": 69,
   "reaction_energy": -2,
   "error": 1
  }
 ]
}